Calculated reactions and barriers (electronic energies, gas phase; products apart; closed-shell steps only; ±0.6 kcal/mol)

reactant: CC(N)/C(=[CH:1]/C)[S:2][CH2:3][NH2:4]
product: CC(N)C([CH2:1]C)=[S:2].[CH2:3]=[NH:4]
bonds: broken S2–C3, N4–H5; formed C1–H5
reaction energy: 19.4 kcal/mol
barrier: 39.4 kcal/mol

---

reactant: CC[N:1](N)[C:2](Cl)(CO)[OH:3]
product: CC[NH:1]N.OC[C:2](Cl)=[O:3]
bonds: broken N1–C2, O3–H4; formed N1–H4
reaction energy: 10.5 kcal/mol
barrier: 38.8 kcal/mol

reactant: C[CH2:1][N:2](C(O)(Cl)CO)[NH2:3]
product: C/[CH:1]=[N:2]/C(O)(Cl)CO.[NH3:3]
bonds: broken C1–H4, N2–N3; formed N3–H4
reaction energy: -13.8 kcal/mol
barrier: 72.8 kcal/mol

---

reactant: CC([CH3:1])=[CH:2]C(C)(F)[C:3]#[C:4]Br
product: CC(=[CH2:1])[C@@H:2]1[C@](C)(F)/[C:3]1=[CH:4]\Br
bonds: broken C1–H5; formed C2–C3, C4–H5
reaction energy: -2.1 kcal/mol
barrier: 47.3 kcal/mol

reactant: CC(C)=C[C:1](C#CBr)([CH3:2])[F:3]
product: CC(C)=C[C:1](C#CBr)=[CH2:2].[FH:3]
bonds: broken C1–F3, C2–H4; formed F3–H4
reaction energy: 8.8 kcal/mol
barrier: 53.4 kcal/mol

---

reactant: NOC[CH:1]1N=[C:2]1F
product: NOC/[CH:1]=N\[C:2]F
bonds: broken C1–C2
reaction energy: 12.0 kcal/mol
barrier: 42.5 kcal/mol

reactant: C(O[NH2:1])C1N=[C:2]1[F:3]
product: C1O[NH:1][C:2]2=NC12.[FH:3]
bonds: broken N1–H4, C2–F3; formed N1–C2, F3–H4
reaction energy: 22.4 kcal/mol
barrier: 44.3 kcal/mol

reactant: F[C:5]1=N[CH:4]1[CH2:3][O:2][NH2:1]
product: F/[C:5](=N/[CH:4]=[CH2:3])[NH2+:1][O-:2]
bonds: broken O2–C3, C4–C5; formed N1–C5
reaction energy: -4.3 kcal/mol
barrier: 45.4 kcal/mol

reactant: NOC[CH:1]1[N:2]=[C:3]1[F:4]
product: NOC[CH:1]([C:3]#[N:2])[F:4]
bonds: broken C1–N2, C3–F4; formed C1–F4
reaction energy: -37.3 kcal/mol
barrier: 46.0 kcal/mol

reactant: NO[CH2:1][CH:2]1[N:3]=[C:4]1F
product: NO/[CH:1]=[CH:2]/[NH:3][C:4]F
bonds: broken C1–H5, C2–C4; formed N3–H5
reaction energy: 1.2 kcal/mol
barrier: 59.6 kcal/mol

reactant: FC1=NC1[CH2:3][O:2][NH2:1]
product: FC1=NC1[CH:3]=[O:2].[NH3:1]
bonds: broken N1–O2, C3–H4; formed N1–H4
reaction energy: -32.1 kcal/mol
barrier: 62.7 kcal/mol